Calculated relative energies of isomers, eV (gas phase, no zero-point energy; best shapes found; machine-learned potential, ±0.03 eV)

isomer,energy
CCC(CC(C)(C)C=O)[SiH2]F,0.00
CC[C@@]1(F)CC(C)(C)[C@@H](O)[SiH2]1,1.81
CCC(F)([SiH3])CC(C)(C)C=O,2.24

isomer,energy
BC1=CC(C)(C)O[SiH2]C1,0.00
BC1C=CC(C)(C)O[SiH2]1,0.05
B/C(=C/C(=C)C)C[SiH2]O,0.41
B/C(C=C(C)C)=C/[SiH2]O,0.50
B/C(=C/C(C)C)C[SiH]=O,0.90
BC1=CC(C)(C)[OH+][SiH2][CH-]1,2.87